Computed reactions and their energies (gas phase, no zero-point energy; reactants and products apart; closed-shell steps only; machine-learned potential)

CNOC(N)(F)F
→ CNOC(=N)F.F: ΔE = 0.71 ± 0.02 eV
→ C=N.NC(O)(F)F: ΔE = -0.87 ± 0.02 eV
→ CNO.N=C(F)F: ΔE = 1.13 ± 0.02 eV
→ C=N.F.NC(=O)F: ΔE = -0.98 ± 0.02 eV

C#C[SiH2]N/C=C\O
→ C#C[SiH2]/N=C/CO: ΔE = 0.02 ± 0.02 eV
→ C#C[SiH3].N=CC=O: ΔE = 1.57 ± 0.02 eV
→ O/C=C1/C=C[SiH2]N1: ΔE = -1.35 ± 0.02 eV
→ OCC1C=C=[SiH]N1: ΔE = 1.51 ± 0.02 eV
→ C=C1[SiH2]N=CC1O: ΔE = -0.70 ± 0.02 eV

CCC(F)=C=N.PC1C=CN1
→ CCC(F)C#N.N/C=C\C=P: ΔE = -2.47 ± 0.03 eV
→ CC[C@@](F)(C#N)[C@H]1CN[C@H]1P: ΔE = -2.50 ± 0.03 eV
→ CC/C(F)=C(/[NH-])[C@@H]1C=[NH+][C@H]1P: ΔE = 0.34 ± 0.09 eV

C#CCC(=O)CON
→ C#CC/C(O)=C/ON: ΔE = 0.32 ± 0.02 eV
→ C#C/C=C(/O)CON: ΔE = 0.15 ± 0.02 eV
→ NOCC1C=C=CO1: ΔE = 1.81 ± 0.02 eV